[3,3] sigmatropic shift, calculated (gas phase, electronic energies; closed-shell steps only)

(reaction energy, barrier; kcal/mol)
C#CC(=C)OC(=C)S → C=C=C=CCC(=O)S: -20.5 ± 0.6, 27.5 ± 0.6
O=C=C=NC1CC=N1 → N#CC(=O)C1CC=N1: -43.1 ± 0.6, 7.6 ± 0.6
C#COC(N)(F)C=O → N/C(F)=C\OC=C=O: -3.5 ± 0.6, 27.4 ± 0.6
C=C[C@@]12CC(=O)[C@]1(C)C2 → C=C1OCC=C2CC12C: 26.3 ± 0.4, 63.2 ± 0.4
C=COC(=O)C=C1CCC1 → O=C=CC1(CC=O)CCC1: 6.1 ± 0.4, 50.4 ± 0.4
C=CNC(S)C(=O)C=C → C=C/C(=C\S)OCC=N: 14.2 ± 0.6, 54.1 ± 0.6
C[C@@H]1C=N[C@@](C)(OC(=S)Br)S1 → CC1=N[C@H](SC(=O)Br)[C@@H](C)S1: -25.2 ± 0.8, 12.3 ± 0.8
C=NC(S)/C(C#N)=C(/C)F → CC(F)=C=C=NC/N=C\S: 37.3 ± 0.7, 55.4 ± 0.7
CC(C)=NOC1CCN=C1C → CC1=CCCN1C(C)(C)N=O: 23.4 ± 0.8, 50.0 ± 0.8
C#CN(C)N(C)C#CC → CN=C=CC(C)=C=NC: -55.9 ± 0.6, 16.2 ± 0.6
C=CSC(C)(N)C=N → C/C(N)=C/NCC=S: 6.2 ± 0.6, 26.7 ± 0.6
C=C(O)N1CC(N)=NC1=N → N=C=NC1(N)CN=C(O)C1: 13.6 ± 0.7, 67.1 ± 0.7